Computed activation energies (gas phase, electronic energies; relative to separate molecules; closed-shell steps only; machine-learned potential)

reaction, barrier (kcal/mol)
O=C(S)C(=O)C1CCC1>>O=C(C(O)=S)C1CCC1,37 ± 1
O=C(S)C(=O)C1CCC1>>OC(=S)C(O)=C1CCC1,57 ± 1
O=C(S)C(=O)C1CCC1>>O=C(S)C(O)=C1CCC1,75 ± 1
O=C(O)C(=O)C(=O)C1CO1>>O=C1O[C@@]1(O)C(=O)[C@H]1CO1,40 ± 1
O=C(O)C(=O)C(=O)C1CO1>>O=C=C(O)C1CO1.O=C=O,41 ± 1
O=C(O)C(=O)C(=O)C1CO1>>O=C1O[C@@](O)([C@H]2CO2)C1=O,45 ± 1
O=C(O)C(=O)C(=O)C1CO1>>O=C1O[C@@](O)([C@@H]2CO2)C1=O,48 ± 1
O=C(O)C(=O)C(=O)C1CO1>>O=CCC(=O)C(=O)C(=O)O,58 ± 2
O=C(O)C(=O)C(=O)C1CO1>>O=C1/C(=C2/CO2)OC1(O)O,73 ± 1
CSC(=C=O)C[N+](=O)[O-]>>C=C(SC)C(=O)ON=O,32 ± 1
CSC(=C=O)C[N+](=O)[O-]>>CSC1C=[N+]([O-])OC1=O,48 ± 1
CSC(=C=O)C[N+](=O)[O-]>>CSC(=C=O)CON=O,54 ± 1
CSC(=C=O)C[N+](=O)[O-]>>CS(=O)C(=C=O)CN=O,60 ± 1
CSC(=C=O)C[N+](=O)[O-]>>C=[S+]C(=C=O)CN([O-])O,61 ± 2
CSC(=C=O)C[N+](=O)[O-]>>CSC(=C=O)/C=[N+](/[O-])O,66 ± 1
CSC(=C=O)C[N+](=O)[O-]>>CO[N+](=O)CC([S-])=C=O,75 ± 2
CO/C(=C\N)OC(N)=C=O>>CO/C([O-])=C\N.[NH2+]=C=C=O,22 ± 1
CO/C(=C\N)OC(N)=C=O>>N/C=C1\OCC(N)(C=O)O1,47 ± 1
C=CC=C.O=C=CCB(O)O>>C=CC(C)C(=O)/C=C/B(O)O,39 ± 1
C=CC=C.O=C=CCB(O)O>>C=CCCOB(O)CC=C=O,60 ± 1
COC(=O)CC(=C=O)C#N>>COC1=CC(C#N)C(=O)O1,55 ± 1
COC(=O)CC(=C=O)C#N>>CO/C(O)=C\C(=C=O)C#N,72 ± 1
COC(=O)CC(=C=O)C#N>>CO/C(O)=C/C(=C=O)C#N,74 ± 1
COC(=O)CC(=C=O)C#N>>COC(=O)/C=C(\C#N)C=O,75 ± 1
COC(=O)CC(=C=O)C#N>>CO.N#CC(=C=O)C=C=O,76 ± 1
CC(=O)NC(C)=C=O.CS>>CSC(C)(O)NC(C)=C=O,34 ± 1
CC(=O)NC(C)=C=O.CS>>C.CSC(=O)NC(C)=C=O,79 ± 1
C=CC=C.CN(C)CC=C=O>>CN(C)CC1CC=CCC1=O,34 ± 1
NO.O=C=CCCC(=O)O>>O=C(O)CCCC(=O)[NH2+][O-],15 ± 1
NO.O=C=CCCC(=O)O>>NOC(=O)CCCC(=O)O,39 ± 1
NO.O=C=CCCC(=O)O>>NOC(O)(O)CCC=C=O,40 ± 1
C=CCC(=C=O)OC>>C=CCOC#COC,58 ± 1
C=CCC(=C=O)OC>>C=CCC#CO.C=O,66 ± 1
BC1(C)OCSC1=C>>C=C1[S+]2[BH2-]C1(C)OC2,5 ± 1
BC1(C)OCSC1=C>>CC12OC[S+]3[BH-]1C32C,30 ± 1
OC1=CBCC1.PC1CO1>>CC(P)OB1C=C(O)CC1,41 ± 1
OC1=CBCC1.PC1CO1>>OC(P)COC1=CBCC1,48 ± 1
OC1=CBCC1.PC1CO1>>O[C@@]1(P[C@@H]2CO2)CBCC1,51 ± 1
OC1=CBCC1.PC1CO1>>OC12CC[BH-](C1)[O+]1CC12P,77 ± 1